Lowest calculated barriers found (gas phase, no zero-point energy; reactants and products apart)

reaction, barrier, reaction energy (kcal/mol)
CN1CC(C)(OC=S)O1 >> C=C1CN(C)O1.O=CS  35 ± 1  17 ± 1
CN1CC(C)(OC=S)O1 >> C=NC.CC(=O)OC=S  38 ± 2  -37 ± 1
CN1CC(C)(OC=S)O1 >> CC(=O)CN(C)OC=S  48 ± 1  -14 ± 1
CN1CC(C)(OC=S)O1 >> CC(=O)CN(C)SC=O  51 ± 2  -48 ± 1
CN1CC(C)(OC=S)O1 >> C/C(=C/N(C)O)OC=S  90 ± 1  0 ± 1
C/C(O)=C(/C)Cl.C=C(C)C(O)=S >> CC(=O)C(C)(Cl)C(C)(C)C(O)=S  24 ± 1  -28 ± 1
C/C=C1\C[C@@H]2N[C@@]1(N)SS2 >> C/C=C1\CC(S[S-])NC1=[NH2+]  15 ± 1  10 ± 1
C/C=C1\C[C@@H]2N[C@@]1(N)SS2 >> C=CC1=C(N)NC(SS)C1  32 ± 1  6 ± 1
C/C=C1\C[C@@H]2N[C@@]1(N)SS2 >> C/C=C1\CC=[NH+]C1(N)S[S-]  32 ± 1  27 ± 1
C/C=C1\C[C@@H]2N[C@@]1(N)SS2 >> C/C=C1\CC(N)SSC1=N  71 ± 1  4 ± 1
C/C=C1\C[C@@H]2N[C@@]1(N)SS2 >> C=CC1=C(N)SSC(N)C1  84 ± 1  8 ± 1
C/C=C1\C[C@@H]2N[C@@]1(N)SS2 >> C/C=C\CC1NC(=N)SS1  88 ± 1  6 ± 1
CC1=CC1(O)F >> CC1=CC1=O.F  31 ± 1  3 ± 1
CC1=CC1(O)F >> C=C(C)C(=O)F  37 ± 1  -49 ± 1
CC1=CC1(O)F >> C/C=C/C(=O)F  37 ± 1  -49 ± 1
CC1=CC1(O)F >> CC1(F)C=C1O  43 ± 1  5 ± 1
CC1=CC1(O)F >> C=C1C=C1O.F  50 ± 1  27 ± 1
CC1=CC1(O)F >> CC1=C(F)C1O  69 ± 1  13 ± 1
CC1=CC1(O)F >> C=C1C=C1F.O  76 ± 1  36 ± 1